Calculated reactions (gas phase, no zero-point energy; ±2 kJ/mol)

product, barrier (kJ/mol)

Reactions of C[C@]12N[C@H](CCO1)S2
CC1=[NH+]C([S-])CCO1	61
CC1([S-])[NH+]=CCCO1	143
CC(=S)OCCC=N	193
CC1=NC(CCO)S1	196